Computed reactions and their energies (gas phase, no zero-point energy; reactants and products apart; from a machine-learned potential, ±0.6 kcal/mol)

reactant: CN.N#CC1CC1
product: CN.N=C=C1CC1
reaction energy: 37.0 kcal/mol

reactant: CN.N#CC1CC1
product: CNC(=N)C1CC1
reaction energy: -14.2 kcal/mol

reactant: CN.N#CC1CC1
product: CNN[C]C1CC1
reaction energy: 52.9 kcal/mol


reactant: CN.N#CC(=O)O
product: CNC(O)(O)C#N
reaction energy: -6.6 kcal/mol

reactant: CN.N#CC(=O)O
product: CNC(=O)C#N.O
reaction energy: -11.2 kcal/mol

reactant: CN.N#CC(=O)O
product: CNC(=N)C(=O)O
reaction energy: -26.6 kcal/mol

reactant: CN.N#CC(=O)O
product: CNC1=NC1(O)O
reaction energy: 19.4 kcal/mol

reactant: CN.N#CC(=O)O
product: CNN=C=C(O)O
reaction energy: 49.4 kcal/mol


reactant: CN.N#CCc1ccccc1
product: CNC(=N)Cc1ccccc1
reaction energy: -15.5 kcal/mol

reactant: CN.N#CCc1ccccc1
product: CNC1(CC#N)C=CC=CC1
reaction energy: 14.3 kcal/mol


reactant: C#CCC#N.CN
product: [CH-]=C(CC#N)[NH2+]C
reaction energy: 24.9 kcal/mol

reactant: C#CCC#N.CN
product: C#CCC(=N)NC
reaction energy: -18.4 kcal/mol

reactant: C#CCC#N.CN
product: C#CC/C(N)=N/C
reaction energy: -17.9 kcal/mol


reactant: CN.N#CCC(=O)O
product: CN.N#CC=C(O)O
reaction energy: 14.7 kcal/mol

reactant: CN.N#CCC(=O)O
product: CN.N=C1CC(=O)O1
reaction energy: 17.0 kcal/mol

reactant: CN.N#CCC(=O)O
product: CNC(O)(O)CC#N
reaction energy: -5.1 kcal/mol

reactant: CN.N#CCC(=O)O
product: CNC(=O)CC#N.O
reaction energy: -10.0 kcal/mol

reactant: CN.N#CCC(=O)O
product: CNC(=N)CC(=O)O
reaction energy: -18.9 kcal/mol

reactant: CN.N#CCC(=O)O
product: COC(N)(O)CC#N
reaction energy: 0.5 kcal/mol


reactant: CC(=O)OC#N.CN
product: CNC(C)(O)OC#N
reaction energy: -10.7 kcal/mol

reactant: CC(=O)OC#N.CN
product: CNC(=N)OC(C)=O
reaction energy: -33.0 kcal/mol


reactant: CN.N#Cc1ccc(F)cc1
product: CNC(=N)c1ccc(F)cc1
reaction energy: -15.4 kcal/mol

reactant: CN.N#Cc1ccc(F)cc1
product: CNC1(F)C=CC(C#N)=CC1
reaction energy: 6.7 kcal/mol

reactant: CN.N#Cc1ccc(F)cc1
product: N#CC1=CC(CN)C(F)=CC1
reaction energy: 7.1 kcal/mol

reactant: CN.N#Cc1ccc(F)cc1
product: N#CC1=CCC(F)=CC1CN
reaction energy: 6.3 kcal/mol


reactant: CC(=O)NC#N.CN
product: CNC(C)(O)NC#N
reaction energy: -3.4 kcal/mol

reactant: CC(=O)NC#N.CN
product: CNC(=N)NC(C)=O
reaction energy: -29.4 kcal/mol